Isomers, calculated energies in kcal/mol (electronic energies, gas phase; best shapes found; ±0.6 kcal/mol)

CC(C)(F)C(=O)C(=S)Br ≈ CC(C)(Br)C(=O)C(F)=S < CC1(C)OC1(Br)C(F)=S < C=C(C)O/C(Br)=C(/F)S < CC(C)=[O+]/C(Br)=C(/F)[S-]
0, 0, 18, 27, 45

CC(=S)C/N=C\O < C=C(S)C/N=C\O < CC1(S)CN1C=O
0, 5, 10